Isomers, calculated energies in kJ/mol (gas phase, electronic energies; best shapes found; machine-learned potential)

N#CC1=C(O)CNS1 < N#CC(=S)C(=O)CN < CNSC(=C=O)C#N < N=C=C1SNCC1=O < N#C[C-]1[S+]=NCC1O < N#C/C=C(\O)CN=S
0, 13 ± 2, 37 ± 2, 54 ± 2, 77 ± 2, 98 ± 9

---

C#CS/C(=N/O)C(=C)N < C#CSC1=NOC1(C)N < C#CS/C(N=O)=C(/C)N < C/C(N)=C1\[N-]OC=C=[S+]1 < C=C=[S+]/C(=N/[O-])C(=C)N
0, 21 ± 3, 23 ± 3, 108 ± 9, 185 ± 9

---

C=C/C=C(/C)C#N < CC(C#N)C1=CC1 < CC1(C2=CC2)C=N1
0, 162 ± 2, 325 ± 2

---

C[C@H]1[C@@H]2CN=C(N=O)[C@H]1CN2 < C=N[C@H]1CNC(N=O)=C[C@H]1C < C=N[C@H](N=O)[C@H]1CN=C[C@@H]1C < C[C@H]1[C@@H]2C=N/C(=N/[O-])[C@H]1C[NH2+]2
0, 34 ± 3, 64 ± 3, 121 ± 3

---

C=CC(=C)/C(O)=C/C < C=C1C/C1=C(\O)CC < C/C=C(\O)C1=C(C)C1 < C/C=C1\OC1=C(C)C < CC/C(O)=C1C=C/1C
0, 104 ± 1, 107 ± 1, 113 ± 1, 160 ± 1

---

C#CC(C)/C=C(\[S-])C=[NH2+] < C#C[C@H](C)/C=C1/S[C@@H]1N < C#C[C@H](C)[C@@H]1C(=S)[C@@H]1N < CC=C=CSC1=CC1N
0, 13 ± 3, 76 ± 3, 123 ± 3

---

O=C1NC=CC1OC/N=C/Cl < N/C=C\C1OCN=C(Cl)C1=O < N=CCC1OCN=C(Cl)C1=O < N=C[C@H]1[C@@H]2OCN=C(Cl)[C@]12O < N=C/C=C/OC/N=C(/Cl)C=O
0, 15 ± 3, 19 ± 3, 86 ± 3, 115 ± 3

---

O=C=C1N=C(Br)CC1=O < O=C=C=NC1(Br)CC1=O < C=C([O-])C(Br)=[N+]=C=C=O
0, 311 ± 3, 329 ± 9

---

C#CC(=N)C=C < C#CC1=CCN1 < C=C=C1C=CN1 < C#C[C-]1CC=[NH+]1
0, 82 ± 2, 93 ± 2, 198 ± 2

---

CC=C=N/C(F)=C\NCNC ≈ CC=C=NC(F)/C=N/CNC < CCC#[N+][C-](F)/C=N/CNC
0, 0, 84 ± 3